Computed activation energies (gas phase, electronic energies; closed-shell steps only; from a machine-learned potential)

C/C(Cl)=C(/[SiH3])NP
→ CC#CNP.[SiH3]Cl: barrier 53.1 ± 0.5 kcal/mol
→ CC(Cl)/C([SiH3])=N/P: barrier 62.9 ± 0.5 kcal/mol  ([1,3] hydrogen shift)
→ C=C=C([SiH3])NP.Cl: barrier 67.2 ± 0.5 kcal/mol  (loss of hydrogen chloride)
→ C/C(Cl)=C1/[SiH2]N1P.[H][H]: barrier 76.4 ± 0.5 kcal/mol  (loss of hydrogen)

* * *

C[C@H]1[C@@H](C)[C@@](C)(O)[C@H]1N
→ CC[C@@H](C)[C@@](C)(O)C=N: barrier 86.0 ± 0.6 kcal/mol
→ C=C(O)[C@@H](N)[C@@H](C)CC: barrier 97.5 ± 0.6 kcal/mol

* * *

C=CN(C)C(OCNN)SC
→ C=CN(C)C(O)SC.C=NN: barrier 51.1 ± 0.8 kcal/mol
→ CSC1OCN(N)CCN1C: barrier 68.6 ± 0.8 kcal/mol

* * *

CC(C)=COCC(C)CF
→ C=C(C)COC=C(C)C.F: barrier 64.2 ± 0.7 kcal/mol  (loss of hydrogen fluoride)
→ C[C@@H]1CO[C@@H](C(C)(C)F)C1: barrier 79.0 ± 0.7 kcal/mol
→ C=CCF.COC=C(C)C: barrier 90.8 ± 2.1 kcal/mol

* * *

C/C=C1/NCC(=C=O)O1
→ C=C1OC(=N)C(C)C1=O: barrier 52.1 ± 2.1 kcal/mol  ([3,3] sigmatropic shift)
→ C=C[C@@]12NC[C@]1(C=O)O2: barrier 58.5 ± 0.6 kcal/mol
→ CCC1=NCC(=C=O)O1: barrier 61.6 ± 0.6 kcal/mol  ([1,3] hydrogen shift)

* * *

C/C=C(/PS)C(C)CCCl
→ CCC(=[PH]=S)C(C)CCCl: barrier 40.4 ± 0.7 kcal/mol  ([1,4] hydrogen shift)
→ CC/C(=P/S)C(C)CCCl: barrier 51.0 ± 0.7 kcal/mol  ([1,3] hydrogen shift)
→ C/C=C\C(C)CCCl.P=S: barrier 55.5 ± 0.7 kcal/mol
→ C/C=C(/CC)PS.C=CCl: barrier 60.2 ± 0.7 kcal/mol
→ C=CC(C)/C(=C\C)PS.Cl: barrier 63.1 ± 0.7 kcal/mol  (loss of hydrogen chloride)
→ C.C=C/C(=C\CCCl)PS: barrier 88.9 ± 0.7 kcal/mol  (loss of methane)

* * *

C=CN(C=O)CCCl
→ C=C/N=C/O.C=CCl: barrier 64.8 ± 0.6 kcal/mol
→ C/C=N/C=O.C=CCl: barrier 65.6 ± 0.6 kcal/mol
→ C=CN(C=C)C=O.Cl: barrier 66.3 ± 0.6 kcal/mol  (loss of hydrogen chloride)
→ O=CN1CCCC1Cl: barrier 82.5 ± 0.6 kcal/mol
→ C=C/N=C/CCl.[C-]#[O+].[H][H]: barrier 89.5 ± 0.6 kcal/mol
→ C=CCl.C=CNC=O: barrier 91.5 ± 0.6 kcal/mol
→ C=C/N=C\CCl.C=O: barrier 99.2 ± 0.6 kcal/mol  (loss of formaldehyde)

* * *

CC[C@@]1(N)SNS[C@@H](C)C1=O
→ CC/C(N)=C(\O)C(C)SN=S: barrier 38.8 ± 0.8 kcal/mol
→ CC[C@@]1(N)SN2S[C@@H](C)[C@@]21O: barrier 63.1 ± 0.8 kcal/mol